Isomers, calculated energies in kcal/mol (gas phase, no zero-point energy; best shapes found)

| isomer | energy |
|---|---|
| C=C(C=C=CC=O)OC | 0.0 |
| COC(C)=C=C=CC=O | 5.0 ± 0.4 |
| C=C(C#C/C=C\O)OC | 6.2 ± 0.4 |

| isomer | energy |
|---|---|
| COC(=O)CC#N | 0.0 |
| COCC(=O)C#N | 29.4 ± 0.5 |
| CO[C@@H]1O[C@@H]1C#N | 44.3 ± 0.5 |

| isomer | energy |
|---|---|
| CCC(N)CNC=N | 0.0 |
| CCC(N)C/N=C/N | 0.3 ± 0.6 |
| CC[C@@H]1CN[C@H](N)N1 | 0.4 ± 0.6 |
| CC[C@@H]1CN[C@@H](N)N1 | 0.5 ± 0.6 |

| isomer | energy |
|---|---|
| C=C1C(=S)CC1(P)Cl | 0.0 |
| C=C=C(S)CC(=P)Cl | 12.8 ± 0.6 |
| C=C1[C@@]2(Cl)C[C@]1(S)P2 | 13.0 ± 0.6 |
| S=C1CC2(Cl)[PH2]3CC132 | 43.6 ± 0.6 |

| isomer | energy |
|---|---|
| F[B-](F)(F)[N+]#CCc1ccc(Cl)cc1 | 0.0 |
| F[B-](F)(F)[N+]1=CC=C2C=CC(Cl)=CC21 | 12.1 ± 1.0 |
| FB(F)/N=C(\F)Cc1ccc(Cl)cc1 | 19.2 ± 1.0 |
| F[B-](F)(F)[N+]#CCC1=CCC(Cl)=C=C1 | 75.7 ± 1.0 |

| isomer | energy |
|---|---|
| CC[C@@H](CN)[C@H]1N=CC[C@@H]1C | 0.0 |
| C=C/N=C(\CC)C(CC)CN | 17.4 ± 0.8 |
| C/C=C/C/N=C\C(CC)CN | 24.2 ± 0.8 |